Retro-[2+2] cycloaddition, calculated barrier and reaction energy (gas phase, electronic energies; products apart; closed-shell steps only; from a machine-learned potential)

barrier, reaction energy in eV
C=C(O)[C@]1(O)O[C@H](Cl)S1 → C=C(O)C(O)=S.O=CCl: 1.35 ± 0.03, -0.41 ± 0.03
C#CCC1OCO1 → C#CCC=O.C=O: 1.72 ± 0.01, 0.02 ± 0.01
CN1COC1(C=N)C(F)=S → C/N=C(/C=N)C(F)=S.C=O: 1.76 ± 0.03, 0.10 ± 0.03
CC[C@H]1OC(=O)[C@@H]1NC → CC/C=C/NC.O=C=O: 1.84 ± 0.03, -0.63 ± 0.03
O=C1C[C@H](F)[C@H]1CF → C=CF.O=C=CCF: 2.32 ± 0.02, 1.19 ± 0.02
CC1=C(Cl)C(=N)O1 → CC#CCl.N=C=O: 2.40 ± 0.02, 0.15 ± 0.02